Computed reactant, transition state and product (gas phase, no zero-point energy; machine-learned potential, ±0.4 kcal/mol)

C=C(O)C/C(C)=C\C → C=C[C@@]1(C)C[C@]1(C)O

Start (Å)
C 0.74 2.02 -1.44
C 0.64 0.69 -1.43
O 1.69 -0.07 -1.88
C -0.56 -0.07 -0.92
C -0.27 -0.86 0.34
C 0.07 -2.32 0.15
C -0.31 -0.32 1.56
C -0.63 1.10 1.90
H 1.63 2.50 -1.81
H -0.07 2.63 -1.08
H 1.45 -0.99 -1.85
H -1.36 0.65 -0.75
H -0.90 -0.75 -1.71
H 0.97 -2.45 -0.45
H 0.23 -2.81 1.11
H -0.74 -2.84 -0.37
H -0.08 -0.97 2.40
H -1.34 1.15 2.72
H 0.27 1.63 2.22
H -1.04 1.65 1.06

Saddle point (Å), 45.2 kcal/mol above the start
C 0.75 1.79 -0.56
C 0.53 0.54 -1.16
O 1.60 -0.14 -1.65
C -0.79 -0.14 -1.04
C -0.44 -0.86 0.24
C 0.11 -2.25 0.10
C -0.41 -0.21 1.45
C -0.66 1.16 1.66
H 1.76 2.16 -0.63
H -0.01 2.54 -0.80
H 1.32 -0.99 -1.98
H -1.59 0.58 -0.94
H -1.01 -0.83 -1.86
H 1.10 -2.25 -0.35
H 0.21 -2.71 1.08
H -0.54 -2.88 -0.51
H 0.03 -0.77 2.27
H -0.57 1.54 2.67
H 0.40 1.65 0.68
H -1.41 1.66 1.06

Product (Å), 10.4 kcal/mol from the start
C 0.92 1.74 -0.71
C 0.44 0.35 -0.98
O 1.22 -0.20 -2.02
C -1.02 0.01 -0.89
C -0.05 -0.55 0.14
C 0.29 -2.02 0.07
C -0.06 -0.03 1.53
C -1.08 0.60 2.12
H 1.98 1.73 -0.48
H 0.77 2.36 -1.60
H 0.77 -0.97 -2.37
H -1.70 0.80 -0.60
H -1.42 -0.69 -1.60
H 1.28 -2.21 0.48
H -0.44 -2.60 0.64
H 0.28 -2.40 -0.95
H 0.84 -0.23 2.10
H -1.00 0.93 3.15
H 0.38 2.18 0.12
H -2.00 0.80 1.60

Changing bonds at start, saddle and product (Å; atoms numbered as listed): C8–H19 1.09, 1.53, 2.94; C1–H19 3.71, 1.29, 1.09; C2–C5 2.52, 2.20, 1.52